Calculated reactions, lowest barriers found (gas phase, electronic energies; reactants and products apart; closed-shell steps only; from a machine-learned potential, ±0.6 kcal/mol)

product, reaction energy, barrier (kcal/mol)

**BO.COCOCC(C)C**
CC(C)COBO.COC	-43.7	43.5
C.CC(C)COCOBO	-55.1	59.7

---

**CC[Si]1(C)CCCC1**
C/C=[Si](/C)CCCC	43.3	90.9
C=C.C[SiH]1CCCC1	33.7	91.1
C.CC=[Si]1CCCC1	50.8	95.3
C.CC[Si]1=CCCC1	53.3	95.7
CCC/C=[Si](/C)CC	42.7	97.6
CC.C[Si@@]12CC[C@@H]1C2	57.4	106.0

---

**BO.COCOCCO**
BOCOC.OCCO	3.8	54.8
COCOCC(O)BO.[H][H]	9.5	54.8
CCOCOC.OBO	-52.0	58.9
C.OBOCOCCO	-51.3	64.5
C=O.C[O+]([BH2-]O)CCO	11.5	78.3